Computed reactions and their energies (gas phase, electronic energies; products apart; closed-shell steps only; ±0.6 kcal/mol)

**C/N=C(/C=C\N)NC**

| product | reaction energy (kcal/mol) |
|---|---|
| CNC(=CC=N)NC | -1.5 |
| CNC(=C=CN)NC | 26.3 |
| C.C=NC(=N)/C=C\N | 9.8 |
| C/N=C/C=C\N.C=N | 22.2 |


**CC/C=C/CCP**

| product | reaction energy (kcal/mol) |
|---|---|
| C=CCCC.C=P | 25.8 |
| CCCC1CCP1 | -4.3 |


**COC1(N=O)CCC1=O**

| product | reaction energy (kcal/mol) |
|---|---|
| CO/C(CC=C=O)=N/O | -21.5 |
| C=O.O=C1CC/C1=N/O | -1.4 |
| CN=O.O=C1CCC1=O | 5.2 |


**CCC1=COCC1C(=O)Cl**

| product | reaction energy (kcal/mol) |
|---|---|
| CC[C@]1(C=O)C[C@H]1C(=O)Cl | 6.5 |
| CC/C(C=O)=C(/C)C(=O)Cl | 0.1 |
| CCC1=C[OH+]C/C1=C(/[O-])Cl | 55.2 |
| CCC1=COC/C1=C(/O)Cl | 14.0 |